Computed reactions, easiest found (gas phase, no zero-point energy; products apart; closed-shell steps only; from a machine-learned potential)

Start: CCC1=C(C)OC=CC1C

| product | barrier (eV) | reaction energy (eV) |
|---|---|---|
| C/C=C\C=O.CC#CCC | 3.12 ± 0.02 | 1.85 ± 0.02 |
| C#C.C/C=C(/CC)C(C)=O | 3.22 ± 0.02 | 1.95 ± 0.02 |
| CCC1=C(C)C[C@H]2O[C@@]12C | 3.32 ± 0.02 | 0.31 ± 0.02 |
| CCC1=C(C)[C@H](C=O)[C@H]1C | 3.99 ± 0.09 | 0.48 ± 0.02 |
| C/C=C(CC)/C(C)=C\C=O | 4.00 ± 0.09 | 0.24 ± 0.02 |
| C=C/C(C)=C(/CC)C(C)=O | 4.46 ± 0.02 | 0.17 ± 0.02 |

Start: C=C(COC)C(N)C[SiH3]

| product | barrier (eV) | reaction energy (eV) |
|---|---|---|
| C=C(C)C(N)C[SiH3].C=O | 2.24 ± 0.03 | 0.37 ± 0.03 |
| C=C(/C=C/[SiH3])COC.N | 2.70 ± 0.03 | 0.49 ± 0.03 |
| COC[C@H]1C[C@]1(N)C[SiH3] | 3.01 ± 0.03 | 0.19 ± 0.03 |
| C=C(C)C(N)C[SiH2]OC | 3.18 ± 0.03 | -1.78 ± 0.03 |
| COC[C@]1(C)N[C@H]1C[SiH3] | 3.26 ± 0.03 | 0.27 ± 0.03 |

Start: C=NCOCC(=C=CC)C=O

| product | barrier (eV) | reaction energy (eV) |
|---|---|---|
| C=C(C=O)/C=C/C.C=NC=O | 1.61 ± 0.03 | -0.51 ± 0.03 |

Start: CP/C=C(\N)SC

| product | barrier (eV) | reaction energy (eV) |
|---|---|---|
| C/P=C\C(=N)SC.[H][H] | 2.39 ± 0.02 | 1.35 ± 0.02 |
| CPCC(=N)SC | 2.45 ± 0.02 | -0.16 ± 0.02 |
| C.CSC(=N)C=P | 2.50 ± 0.02 | 0.85 ± 0.02 |
| CP/C=C(\[NH-])[SH+]C | 2.63 ± 0.02 | 2.28 ± 0.02 |
| CPC=C=N.CS | 2.98 ± 0.02 | 1.25 ± 0.02 |

Start: N[C@]1(O)O[C@H]1C(=O)Cl

| product | barrier (eV) | reaction energy (eV) |
|---|---|---|
| NC(=O)O/C=C(\O)Cl | 0.50 ± 0.02 | -0.79 ± 0.02 |
| N=C(O)C(O)C(=O)Cl | 0.58 ± 0.03 | -0.77 ± 0.02 |
| NC(=O)C(O)C(=O)Cl | 0.63 ± 0.03 | -1.34 ± 0.02 |

Start: CCC1CC=CO1

| product | barrier (eV) | reaction energy (eV) |
|---|---|---|
| C/C=C/C/C=C\O | 2.65 ± 0.09 | 0.41 ± 0.01 |
| C/C=C\C/C=C\O | 2.72 ± 0.01 | 0.46 ± 0.01 |
| CCC/C=C\C=O | 2.82 ± 0.01 | 0.08 ± 0.01 |
| CC/C=C\CC=O | 2.96 ± 0.01 | 0.19 ± 0.01 |
| C/C=C/CCC=O | 3.03 ± 0.01 | 0.10 ± 0.01 |
| CCC1C=C[CH-][OH+]1 | 3.61 ± 0.01 | 3.27 ± 0.01 |

Start: C[C@H]1O[C@]1(C)[C@H](Cl)CSN

| product | barrier (eV) | reaction energy (eV) |
|---|---|---|
| CC(=O)[C@H](C)[C@H](Cl)CSN | 2.47 ± 0.09 | -1.00 ± 0.03 |
| C[C@H]1O[C@]1(C)/C=C/SN.Cl | 2.54 ± 0.03 | 0.80 ± 0.03 |
| C=C([C@@H](C)O)[C@H](Cl)CSN | 2.60 ± 0.03 | -0.26 ± 0.03 |
| C=C[C@](C)(O)[C@H](Cl)CSN | 2.71 ± 0.03 | -0.22 ± 0.03 |

Start: C[C@H]1CON([C@@H](N)CS)C1

| product | barrier (eV) | reaction energy (eV) |
|---|---|---|
| C[C@@H](C=O)CN[C@@H](N)CS | 2.51 ± 0.09 | -1.37 ± 0.03 |
| CC1CNOC1.N=CCS | 2.62 ± 0.03 | 0.92 ± 0.03 |
| CC(CO)C/N=C(\N)CS | 2.68 ± 0.03 | -1.60 ± 0.03 |

Start: CC1=C(O)C(Br)SC1

| product | barrier (eV) | reaction energy (eV) |
|---|---|---|
| CC1(Br)CSC=C1O | 1.01 ± 0.02 | 0.07 ± 0.03 |
| C[C@H]1CS[C@@H](Br)C1=O | 3.08 ± 0.02 | -0.26 ± 0.02 |

Start: C/C=N\CC(C)(O)C(C)(C)P

| product | barrier (eV) | reaction energy (eV) |
|---|---|---|
| C/C=N\C=C(\C)O.CC(C)P | 3.48 ± 0.09 | 0.51 ± 0.03 |
| C/C=N\CC(C)=O.CC(C)P | 3.79 ± 0.03 | 0.54 ± 0.03 |
| C.C/C=N\CC(=O)C(C)(C)P | 3.80 ± 0.03 | 0.43 ± 0.03 |
| C.[C-]#[N+]CC(C)(O)C(C)(C)P | 4.01 ± 0.03 | 0.80 ± 0.03 |

Start: CC(=S)C1(C)CCC1=N

| product | barrier (eV) | reaction energy (eV) |
|---|---|---|
| C/C(S)=C(/C)CCC#N | 1.02 ± 0.03 | -0.74 ± 0.03 |
| C/C(S)=C(\C)CC=C=N | 1.90 ± 0.03 | 0.42 ± 0.03 |
| C=C1CCC1=N.CC=S | 3.20 ± 0.03 | 1.35 ± 0.03 |

Start: CCC1NNCN1O

| product | barrier (eV) | reaction energy (eV) |
|---|---|---|
| CCC1=NCNN1.O | 2.51 ± 0.02 | -1.41 ± 0.02 |
| CCC1N=CNN1.O | 2.57 ± 0.02 | -1.35 ± 0.02 |
| C/C=C\NNCNO | 3.23 ± 0.03 | 0.78 ± 0.03 |
| CCCNNCN=O | 4.68 ± 0.02 | 1.02 ± 0.02 |